Calculated reactions (gas phase, electronic energies; relative to separate molecules; closed-shell steps only)

reaction, barrier (kcal/mol)
CC#CB(C)OC=N>>CBC#CC.N=C=O,50.1 ± 0.6
CC#CB(C)OC=N>>CC#CB(C)O.[C-]#[NH+],69.2 ± 0.6
CC#CB(C)OC=N>>C/C=C1\B(C)OC1=N,72.2 ± 2.1
CC#CB(C)OC=N>>CB1O/C1=C(/C)C=N,72.8 ± 0.6
CC#CB(C)OC=N>>C/C=C1/N=COB1C,74.7 ± 0.7
O=C(O)Cc1ccco1.c1ccncc1>>O=C(O)C[C@@]12OC=C[C@@H]1[C@H]1C=C[C@@H]2C=N1,38.0 ± 1.1
O=C(O)Cc1ccco1.c1ccncc1>>O=C(O)C[C@@]12C=C[C@@H](O1)N1C=CC=C[C@@H]12,42.7 ± 1.1
O=C(O)Cc1ccco1.c1ccncc1>>O=C(O)C[C@@]12OC=C[C@@H]1C1C=CN2C=C1,51.5 ± 1.1
O=C(O)Cc1ccco1.c1ccncc1>>O/C(=C\c1ccco1)OC1C=NC=CC1,63.8 ± 1.1
C=CN(C)C=O.COC(O)OF>>C=CNC.COC(OF)OC=O,39.3 ± 0.8
C=CN(C)C=O.COC(O)OF>>C/[N+](C=O)=C\CF.COC([O-])O,45.7 ± 2.2
CS(=O)CC(=O)O>>O=C=O.[CH2-][S+](C)O,32.3 ± 0.5
CS(=O)CC(=O)O>>C[S+](O)/C=C(\[O-])O,45.5 ± 0.5
CS(=O)CC(=O)O>>C=C(O)O.C=S=O,53.4 ± 0.6
CS(=O)CC(=O)O>>[CH2-][S+](O)CC(=O)O,54.3 ± 0.5
CS(=O)CC(=O)O>>[CH2-][S+](C)OC(=O)O,55.2 ± 0.5
CS(=O)CC(=O)O>>[CH2-][S+]1CC(O)(O)O1,64.4 ± 0.5
CC1(SN)CC(=O)OC1=O>>C[C@@]12C[C@@](O)(NS1)OC2=O,62.8 ± 0.8
CC1(SN)CC(=O)OC1=O>>CC1(SN)C=C(O)OC1=O,79.8 ± 0.7
CC#CC(C)/C(O)=C/CS>>CC=C=CC.O=C=CCS,51.8 ± 0.7
CC#CC(C)/C(O)=C/CS>>CC#CC(C)C(=O)CCS,64.8 ± 0.7
CC(CO)(CCl)C([SiH3])=S>>C/C(CCl)=C(\[SiH3])S.C=O,36.0 ± 0.6
CC(CO)(CCl)C([SiH3])=S>>C/C(CCl)=C(/[SiH3])S.C=O,36.6 ± 0.6
CC(CO)(CCl)C([SiH3])=S>>C[C@@]1(CCl)CO[C@@]1([SiH3])S,43.7 ± 0.6
CC(CO)(CCl)C([SiH3])=S>>C[C@@]1(CCl)CO[C@]1([SiH3])S,47.8 ± 0.6
CC(CO)(CCl)C([SiH3])=S>>CC(C=S)(CCl)CO[SiH3],53.6 ± 0.6
CC(CO)(CCl)C([SiH3])=S>>CC(CO)(CCl)C(=[SiH2])S,54.1 ± 2.1
CC(CO)(CCl)C([SiH3])=S>>C[C@@]1(CCl)COS[C@@H]1[SiH3],64.3 ± 0.6
CC(CO)(CCl)C([SiH3])=S>>C=O.CC(CCl)C([SiH3])=S,91.9 ± 0.7
C#[N+][O-].CC(=O)CC(=O)O>>CC(=O)CC(=O)O/C=N\O,11.3 ± 0.7
C#[N+][O-].CC(=O)CC(=O)O>>CC(=O)CC1(O)OC=NO1,22.7 ± 0.7
C#[N+][O-].CC(=O)CC(=O)O>>CC(=O)CC(=O)OCN=O,55.2 ± 0.8
C#[N+][O-].CC(=O)CC(=O)O>>C#N.CC(=O)CC(=O)OO,71.5 ± 0.7